Calculated reactions, lowest barriers found (gas phase, electronic energies)

**C=C([O-])[N+](=O)[O-]**

| product | barrier (kcal/mol) | reaction energy (kcal/mol) |
|---|---|---|
| O=C1CON1[O-] | 54.0 ± 2.0 | 18.9 ± 0.4 |